Computed reactions and their energies (gas phase, electronic energies; products apart; closed-shell steps only; ±0.5 kcal/mol)

{
 "reactant": "C#CCCOC(C)=O",
 "reactions_kcal_mol": [
  {
   "product": "C#CC=C.CC(=O)O",
   "reaction_energy": 14,
   "type": "loss of acetic acid"
  },
  {
   "product": "C=C=CC(C)=O.C=O",
   "reaction_energy": 28,
   "type": "loss of formaldehyde"
  },
  {
   "product": "CC1(O)C=C=CCO1",
   "reaction_energy": 34
  },
  {
   "product": "C#CCCOC(=C)O",
   "reaction_energy": 26,
   "type": "[1,3] hydrogen shift"
  },
  {
   "product": "C#CCCO.C=C=O",
   "reaction_energy": 40,
   "type": "loss of ketene"
  },
  {
   "product": "CC1OC=C=CCO1",
   "reaction_energy": 34
  },
  {
   "product": "C=C=CCOC(C)=O",
   "reaction_energy": 0,
   "type": "[1,3] shift of a group"
  },
  {
   "product": "C#CCC(C)=O.C=O",
   "reaction_energy": 33,
   "type": "loss of formaldehyde"
  }
 ]
}

* * *

{
 "reactant": "COC(=O)CCOC(C)=O",
 "reactions_kcal_mol": [
  {
   "product": "C=CC(=O)OC.CC(=O)O",
   "reaction_energy": 15,
   "type": "loss of acetic acid"
  },
  {
   "product": "CO/C(O)=C/COC(C)=O",
   "reaction_energy": 25,
   "type": "[1,3] hydrogen shift"
  },
  {
   "product": "C=C(O)OCCC(=O)OC",
   "reaction_energy": 26,
   "type": "[1,3] hydrogen shift"
  },
  {
   "product": "CC(=O)OCC=C=O.CO",
   "reaction_energy": 41,
   "type": "loss of methanol"
  },
  {
   "product": "C=C=O.COC(=O)CCO",
   "reaction_energy": 38,
   "type": "loss of ketene"
  },
  {
   "product": "CC=O.COC(=O)CC=O",
   "reaction_energy": 32,
   "type": "loss of acetaldehyde"
  },
  {
   "product": "C=O.CC(=O)OCC[C]O",
   "reaction_energy": 90,
   "type": "loss of formaldehyde"
  }
 ]
}

* * *

{
 "reactant": "CC(=O)OCCC1CC1",
 "reactions_kcal_mol": [
  {
   "product": "C=CC1CC1.CC(=O)O",
   "reaction_energy": 15,
   "type": "loss of acetic acid"
  },
  {
   "product": "C=CCCCOC(C)=O",
   "reaction_energy": -6
  },
  {
   "product": "C/C=C/CCOC(C)=O",
   "reaction_energy": -7
  },
  {
   "product": "C=C(O)OCCC1CC1",
   "reaction_energy": 29,
   "type": "[1,3] hydrogen shift"
  },
  {
   "product": "C=C=O.OCCC1CC1",
   "reaction_energy": 41,
   "type": "loss of ketene"
  },
  {
   "product": "CC/C=C\\COC(C)=O",
   "reaction_energy": -5
  },
  {
   "product": "CC(=O)C1(CCO)CC1",
   "reaction_energy": 8
  },
  {
   "product": "C[C@@]12OCC[C@H]1CCO2",
   "reaction_energy": 12
  }
 ]
}

* * *

{
 "reactant": "CC(=O)OCCOC(C)=O",
 "reactions_kcal_mol": [
  {
   "product": "C=COC(C)=O.CC(=O)O",
   "reaction_energy": 16,
   "type": "loss of acetic acid"
  },
  {
   "product": "CC(=O)OC1(C)OCCO1",
   "reaction_energy": 12
  },
  {
   "product": "C=C(O)OCCOC(C)=O",
   "reaction_energy": 28,
   "type": "[1,3] hydrogen shift"
  },
  {
   "product": "C=C=O.CC(=O)OCCO",
   "reaction_energy": 40,
   "type": "loss of ketene"
  },
  {
   "product": "CC(=O)OC(C)OC(C)=O",
   "reaction_energy": -5
  },
  {
   "product": "C=O.CC(=O)COC(C)=O",
   "reaction_energy": 33,
   "type": "loss of formaldehyde"
  },
  {
   "product": "CC(=O)OCC=O.C[C]O",
   "reaction_energy": 84
  }
 ]
}

* * *

{
 "reactant": "CC(=O)OCCC(F)F",
 "reactions_kcal_mol": [
  {
   "product": "C=CC(F)F.CC(=O)O",
   "reaction_energy": 18,
   "type": "loss of acetic acid"
  },
  {
   "product": "CC(=O)OC/C=C\\F.F",
   "reaction_energy": 23,
   "type": "loss of hydrogen fluoride"
  },
  {
   "product": "CC(=O)OC/C=C/F.F",
   "reaction_energy": 23,
   "type": "loss of hydrogen fluoride"
  },
  {
   "product": "C=C(O)OCCC(F)F",
   "reaction_energy": 27,
   "type": "[1,3] hydrogen shift"
  },
  {
   "product": "C=C=O.OCCC(F)F",
   "reaction_energy": 40,
   "type": "loss of ketene"
  },
  {
   "product": "C[C@]1(F)OCC[C@H](F)O1",
   "reaction_energy": 6
  }
 ]
}

* * *

{
 "reactant": "CC(=O)OCCc1ccc(C#N)cc1",
 "reactions_kcal_mol": [
  {
   "product": "C=Cc1ccc(C#N)cc1.CC(=O)O",
   "reaction_energy": 14,
   "type": "loss of acetic acid"
  },
  {
   "product": "C=C=O.N#Cc1ccc(CCO)cc1",
   "reaction_energy": 41,
   "type": "loss of ketene"
  }
 ]
}